Calculated start, saddle point and product (electronic energies, gas phase; ±0.6 kcal/mol)

CC(=O)C(N)C(C)(C)C → CC(C)(C)[C@H]1N[C@@]1(C)O

24
reactant, positions in Å
C -2.307 0.384 1.390
C -1.392 -0.631 0.760
O -1.260 -1.744 1.226
C -0.670 -0.243 -0.531
N -0.715 -1.321 -1.514
C 0.799 0.182 -0.260
C 1.648 -1.027 0.128
C 0.862 1.220 0.859
C 1.355 0.800 -1.540
H -1.810 1.346 1.503
H -3.158 0.540 0.724
H -2.662 0.024 2.351
H -1.179 0.627 -0.957
H -1.651 -1.396 -1.894
H -0.539 -2.196 -1.033
H 1.264 -1.519 1.021
H 2.670 -0.704 0.328
H 1.683 -1.754 -0.682
H 0.561 0.801 1.821
H 0.230 2.083 0.642
H 1.886 1.580 0.964
H 2.404 1.066 -1.403
H 1.276 0.098 -2.368
H 0.808 1.707 -1.804

24
transition state, 61 kcal/mol above the reactant
C -2.777 -0.018 0.970
C -1.429 -0.571 0.635
O -0.913 -1.559 1.367
C -0.538 0.085 -0.350
N -1.119 -1.209 -0.811
C 0.967 0.279 -0.252
C 1.741 -0.997 0.066
C 1.199 1.312 0.850
C 1.451 0.828 -1.595
H -2.689 0.538 1.903
H -3.149 0.653 0.199
H -3.478 -0.834 1.129
H -1.015 0.920 -0.860
H -1.740 -1.211 -1.608
H -0.756 -1.969 0.106
H 1.457 -1.405 1.031
H 2.808 -0.769 0.072
H 1.568 -1.759 -0.695
H 0.871 0.917 1.812
H 0.651 2.235 0.649
H 2.259 1.559 0.920
H 2.528 0.999 -1.568
H 1.243 0.122 -2.400
H 0.964 1.776 -1.834

24
product, 20 kcal/mol relative to the reactant
C -2.816 -0.203 0.814
C -1.436 -0.677 0.465
O -0.956 -1.529 1.459
C -0.546 0.180 -0.352
N -1.127 -1.075 -0.894
C 0.963 0.327 -0.265
C 1.699 -0.978 0.035
C 1.264 1.351 0.826
C 1.439 0.854 -1.620
H -2.810 0.270 1.794
H -3.171 0.518 0.079
H -3.499 -1.050 0.848
H -1.018 1.098 -0.694
H -1.898 -0.897 -1.526
H -0.380 -2.160 1.023
H 1.549 -1.295 1.066
H 2.769 -0.827 -0.111
H 1.372 -1.771 -0.636
H 0.922 0.988 1.796
H 0.766 2.300 0.621
H 2.337 1.540 0.888
H 2.518 1.012 -1.612
H 1.202 0.143 -2.412
H 0.959 1.805 -1.859

Changing bonds at start, saddle and product (Å; atoms numbered as listed): N5–H15 1.01, 1.24, 2.33; C2–N5 2.47, 1.61, 1.45; O3–H15 2.41, 1.34, 0.96